Lowest calculated barriers found (gas phase, electronic energies; products apart; from a machine-learned potential)

Start: CC/C=C/C=C(/Cl)N=O
* CCC=C=C/C(Cl)=N\O, activation energy 138 ± 3 kJ/mol   reaction energy +4 ± 3 kJ/mol
* CC[C@@H]1[C@H]2ON=C(Cl)[C@@H]12, activation energy 189 ± 9 kJ/mol   reaction energy -44 ± 3 kJ/mol
* CCC1=CC1/C(Cl)=N\O, activation energy 253 ± 3 kJ/mol   reaction energy +74 ± 3 kJ/mol
* O=NC(Cl)/C=C\C1CC1, activation energy 281 ± 3 kJ/mol   reaction energy +72 ± 3 kJ/mol

---

Start: CC[C@@H]1[C@H](C)N1[C@H](C)O
* CC=O.CC[C@H]1N[C@H]1C, activation energy 182 ± 3 kJ/mol   reaction energy +67 ± 3 kJ/mol
* C.CC[C@@H]1[C@H](C)N1C=O, activation energy 376 ± 3 kJ/mol   reaction energy +31 ± 3 kJ/mol

---

Start: CC(OCO)SCN
* C=O.CC=O.NCS, activation energy 188 ± 3 kJ/mol   reaction energy +132 ± 2 kJ/mol
* C=O.CC(O)SCN, activation energy 200 ± 2 kJ/mol   reaction energy +77 ± 2 kJ/mol
* C=N.CC(S)OCO, activation energy 213 ± 2 kJ/mol   reaction energy +98 ± 2 kJ/mol
* C=COCO.NCS, activation energy 268 ± 2 kJ/mol   reaction energy +109 ± 2 kJ/mol
* NCSCCOCO, activation energy 415 ± 2 kJ/mol   reaction energy +28 ± 2 kJ/mol

---

Start: COC(=O)C(=O)C(O)Br
* Br.COC(=O)C(=O)C=O, activation energy 156 ± 3 kJ/mol   reaction energy +86 ± 3 kJ/mol
* COC(O)=C=O.O=CBr, activation energy 283 ± 3 kJ/mol   reaction energy +264 ± 3 kJ/mol
* CO[C]O.O=CBr.[C-]#[O+], activation energy 294 ± 3 kJ/mol   reaction energy +243 ± 3 kJ/mol
* COC(=O)C(=O)C(=O)Br.[H][H], activation energy 411 ± 3 kJ/mol   reaction energy +125 ± 3 kJ/mol
* COC(=O)C=O.O=CBr, activation energy 421 ± 3 kJ/mol   reaction energy +75 ± 3 kJ/mol